Isomers, calculated energies in eV (electronic energies, gas phase; best shapes found; machine-learned potential, ±0.02 eV)

| isomer | energy |
|---|---|
| C=C1SCN/C1=C/C | 0.00 |
| C=NC1=C(C)SC1C | 0.30 |
| CC(=S)C1=NCC1C | 0.39 |
| C=N/C(=C/C)C(C)=S | 0.47 |
| C=C/C(N=C)=C(/C)S | 0.58 |
| C=N/C(=C/C)C(=C)S | 0.69 |

---

| isomer | energy |
|---|---|
| CN(C)/C=C/CBr | 0.00 |
| C=CC(Br)N(C)C | 0.03 |
| CN(C)C/C=C/Br | 0.35 |
| CN(C)[C@@H]1C[C@H]1Br | 0.56 |

---

| isomer | energy |
|---|---|
| CC(=N)N=C(Cl)Cl | 0.00 |
| NC1=NC(Cl)(Cl)C1 | 0.10 |
| C=C(N)N=C(Cl)Cl | 0.31 |
| C=C([NH-])[NH+]=C(Cl)Cl | 2.64 |

---

| isomer | energy |
|---|---|
| c1csc([C@H]2[C@@H]3CCC[C@@H]32)c1 | 0.00 |
| c1csc([C@@H]2C[C@H]2C2CC2)c1 | 1.05 |
| C=C=CC(=S)[C@@H]1C[C@H]1C1CC1 | 2.81 |
| C1=C[C@@H]2SC1=CC[C@H]2C1CC1 | 2.81 |